Easiest reactions found, calculated (gas phase, no zero-point energy; products apart; ±0.7 kcal/mol)

# C/C=C\SC(C)(S)N(C)C
* C/C=C\SC(C)([S-])[NH+](C)C, barrier 27.3 kcal/mol, ΔE 14.6 kcal/mol  ([1,3] hydrogen shift)
* C/C=C\S.CC(=S)N(C)C, barrier 27.9 kcal/mol, ΔE 1.4 kcal/mol
* C=C(S)S/C=C\C.CNC, barrier 69.5 kcal/mol, ΔE 20.6 kcal/mol  (loss of dimethylamine)